Loss of methane, calculated (gas phase, no zero-point energy; closed-shell steps only)

barrier in kcal/mol
COC/C(S)=C/SC | C.COCC(=S)C=S | 59.8 ± 0.6
CCC([SiH2]PN)C(C)=S | C.CCC1[SiH2]P(=[NH2+])=C1[S-] | 72.4 ± 0.6
CCB(C)P(C)/C=C(\C)N | C.C=C(N)/C=P/B(C)CC | 74.6 ± 2.1
C/C(=C(\F)[SiH3])C(C)C | C.C/C=C(\C)C(F)=[SiH2] | 83.9 ± 2.1
CSC(C)(C)C(C)(C)O | C.CSC(C)(C)C(C)=O | 86.0 ± 0.6
C=C[C@@H](C)C1=C[C@@H]1C | C.C=CC(C)=C1C=C1 | 86.7 ± 0.3
C[C@@H]1PCC[C@H]1F | C.FC1C=PCC1 | 89.1 ± 2.1
C/C(O)=C(\C)C(C)C[SiH3] | C.CC(=C=O)C(C)C[SiH3] | 90.5 ± 0.7
COC(C#CCF)OC | C.COC(=O)C#CCF | 92.5 ± 2.1
CC(=O)CCC(C)OS(=O)(=O)O | C.CC(CC=C=O)OS(=O)(=O)O | 96.0 ± 0.8
CCCCC(C)P(C)(C)=O | C.C=[P+]([O-])C(C)CCCC | 96.4 ± 0.7
CC1(F)COCN1 | C.FC1=NCOC1 | 104.9 ± 0.5